Computed reactions, easiest found (gas phase, electronic energies; products apart; closed-shell steps only; machine-learned potential)

Start: CCN(C)/C=C/NC(C)=O

| product | barrier (kcal/mol) | reaction energy (kcal/mol) | kind |
|---|---|---|---|
| C/N=C\CNC(C)=O.C=C | 61.5 ± 0.8 | 23.6 ± 0.7 | loss of ethylene |
| C=C(O)N/C=C/N(C)CC | 68.5 ± 0.7 | 26.2 ± 0.7 | [1,3] hydrogen shift |
| CCN(C)C/C=N/C(C)=O | 76.2 ± 0.7 | 10.1 ± 0.7 | [1,3] hydrogen shift |

Start: CN(C)/C=C/[N+](=O)[O-]

| product | barrier (kcal/mol) | reaction energy (kcal/mol) | kind |
|---|---|---|---|
| CN(C)C1C=[N+]([O-])O1 | 29.9 ± 0.6 | 23.4 ± 0.6 | ring closure (ring of 4) |
| C[N+](C)=C=CN([O-])O | 36.8 ± 0.6 | 35.8 ± 0.6 | [1,4] hydrogen shift |
| CN(C)C=C=[N+]([O-])O | 57.8 ± 0.6 | 41.6 ± 0.6 | [1,3] hydrogen shift |
| C#CN(C)C.O=NO | 69.4 ± 0.6 | 40.9 ± 0.6 |  |
| CN1CC1/C=[N+](/[O-])O | 74.6 ± 0.6 | 26.1 ± 0.6 |  |

Start: C=CN(C)Cc1ccc(Cl)cc1

| product | barrier (kcal/mol) | reaction energy (kcal/mol) | kind |
|---|---|---|---|
| C/C=[N+](/C)[CH-]c1ccc(Cl)cc1 | 46.2 ± 0.8 | 23.5 ± 0.8 | [1,4] hydrogen shift |
| C=C1C=CC(Cl)=CC1C/C=N/C | 52.4 ± 0.8 | 22.0 ± 0.8 | [3,3] sigmatropic shift |
| CN1CC2=C[C@@H]3C(Cl)=C[C@H]2C[C@@H]31 | 69.2 ± 0.9 | 64.7 ± 0.9 |  |

Start: C=CCCN(C)C=C

| product | barrier (kcal/mol) | reaction energy (kcal/mol) | kind |
|---|---|---|---|
| C/C=N/C.C=CC=C | 53.1 ± 0.6 | 11.2 ± 0.6 | loss of butadiene |
| C/C=N\C.C=CC=C | 60.8 ± 0.6 | 14.8 ± 0.6 | loss of butadiene |
| C=CC=C.C=CNC | 70.0 ± 0.6 | 15.7 ± 0.6 | loss of butadiene |
| C=CN(C)CC1CC1 | 78.2 ± 2.1 | 5.3 ± 0.6 |  |
| C=C.C=CC/C=N/C | 85.9 ± 0.6 | 18.0 ± 0.6 | loss of ethylene |

Start: C=CN(C)CCN

| product | barrier (kcal/mol) | reaction energy (kcal/mol) | kind |
|---|---|---|---|
| CC1NCCN1C | 57.0 ± 0.5 | -11.5 ± 0.5 |  |
| C/C=N/C.C=CN | 57.2 ± 0.5 | 10.4 ± 0.5 |  |
| C/C=N\C.C=CN | 63.6 ± 0.5 | 13.9 ± 0.5 |  |
| C=CN(C)C=C.N | 72.2 ± 0.5 | 9.1 ± 0.5 | loss of ammonia |
| C=CN(C)C.C=N | 75.4 ± 2.1 | 23.1 ± 0.5 |  |
| C=CN.C=CNC | 79.2 ± 0.5 | 14.8 ± 0.5 |  |
| CN1CCNCC1 | 110.1 ± 0.5 | -11.0 ± 0.5 |  |

Start: CN(C)/C=C\C1CCC1

| product | barrier (kcal/mol) | reaction energy (kcal/mol) | kind |
|---|---|---|---|
| CC/C=C/C=C\N(C)C | 67.1 ± 2.1 | -9.7 ± 0.6 |  |

Start: C=CN(C)CC(C)=O

| product | barrier (kcal/mol) | reaction energy (kcal/mol) | kind |
|---|---|---|---|
| C/C=[N+](C)\C=C(\C)[O-] | 41.9 ± 0.6 | 10.9 ± 0.6 | [1,4] hydrogen shift |
| C=C([O-])C/[N+](C)=C\C | 43.9 ± 0.7 | 35.8 ± 0.6 | [1,6] hydrogen shift |
| C=C(C)OC/C=N\C | 59.9 ± 0.7 | 14.0 ± 0.6 | [3,3] sigmatropic shift |
| C=C(C)O.C=CN=C | 60.8 ± 0.6 | 25.8 ± 0.6 |  |
| C=CN(C)/C=C(\C)O | 66.5 ± 0.6 | 10.3 ± 0.6 | [1,3] hydrogen shift |
| C=C1CN(C)CCO1 | 67.7 ± 0.6 | 5.6 ± 0.6 |  |
| CC1=CN(C)CCO1 | 74.7 ± 0.6 | -0.7 ± 0.6 |  |

Start: CN(/C=C/S(C)(=O)=O)CS(C)(=O)=O

| product | barrier (kcal/mol) | reaction energy (kcal/mol) | kind |
|---|---|---|---|
| C/[N+](=C/S(C)(=O)=O)CC=S(C)(=O)[O-] | 87.8 ± 0.9 | 59.7 ± 2.2 | [1,3] hydrogen shift |

Start: CN(/C=C/C(=O)O)C[SiH3]

| product | barrier (kcal/mol) | reaction energy (kcal/mol) | kind |
|---|---|---|---|
| C=CN(C)C[SiH3].O=C=O | 56.6 ± 0.6 | 3.1 ± 0.6 | loss of carbon dioxide |
| C[SiH2]N(C)/C=C/C(=O)O | 71.0 ± 0.7 | -32.0 ± 0.6 |  |
| C/N=C\CC(=O)O.C=[SiH2] | 71.8 ± 0.7 | 41.8 ± 0.6 |  |
| CN(C=C=C=O)C[SiH3].O | 75.3 ± 0.6 | 43.3 ± 0.6 | loss of water |
| OC(O)=CC1CN1C[SiH3] | 80.5 ± 0.6 | 31.3 ± 0.6 |  |

Start: C=C(C)/C=C/N(C)CCCl

| product | barrier (kcal/mol) | reaction energy (kcal/mol) | kind |
|---|---|---|---|
| CC1=CC(N(C)CCCl)C1 | 40.4 ± 0.7 | 15.4 ± 0.7 | ring closure (ring of 4) |
| C=CN(C)/C=C/C(=C)C.Cl | 62.1 ± 0.7 | 12.7 ± 0.7 | loss of hydrogen chloride |
| C=C(C)/C=C/NC.C=CCl | 71.3 ± 0.7 | 21.0 ± 0.7 |  |

Start: CN(C)/C=C/c1cccs1

| product | barrier (kcal/mol) | reaction energy (kcal/mol) | kind |
|---|---|---|---|
| CN(C)[C@@H]1C=C2SC=C[C@H]21 | 51.6 ± 0.7 | 42.9 ± 0.7 | ring closure (ring of 4) |
| C[NH+](C)/C=[C-]/c1cccs1 | 66.4 ± 0.7 | 58.1 ± 0.7 | [1,3] hydrogen shift |
| CN1CC1/C=C1\CC=CS1 | 85.7 ± 0.7 | 31.0 ± 0.7 |  |
| C#CCC(=S)/C=C/N(C)C | 86.8 ± 0.7 | 43.8 ± 0.7 |  |
| CN(C)C=C=C1CC=CS1 | 96.3 ± 0.7 | 35.2 ± 0.7 | [1,3] hydrogen shift |
| C=C=CC(=S)/C=C/N(C)C | 104.2 ± 0.7 | 38.7 ± 0.7 |  |

Start: C/C=C\N(C)CC(C)=O

| product | barrier (kcal/mol) | reaction energy (kcal/mol) | kind |
|---|---|---|---|
| C=C1CN(C)CC(C)O1 | 61.4 ± 0.6 | -2.2 ± 0.6 |  |
| C/C=C\N(C)/C=C(\C)O | 66.6 ± 0.6 | 9.3 ± 0.6 | [1,3] hydrogen shift |
| C=C(O)CN(C)/C=C\C | 69.4 ± 0.7 | 7.4 ± 0.6 | [1,3] hydrogen shift |
| C.C/C=C\N(C)C=C=O | 92.1 ± 0.6 | 29.4 ± 0.6 | loss of methane |